Loss of ethanol, calculated barrier and reaction energy (gas phase, no zero-point energy; products apart; closed-shell steps only; machine-learned potential, ±3 kJ/mol)

barrier, reaction energy in kJ/mol
- CCOC1(N)NCCS1 → CCO.NC1=NCCS1: 165, 13
- CCOC1(N)NCCS1 → CCO.N=C1NCCS1: 182, 25
- C=C(O)C#CC(N)(N)OCC → C=C(O)C#CC(=N)N.CCO: 187, 28
- CCOC(C)(O)C(=S)C#CN → CC(=O)C(=S)C#CN.CCO: 198, 59
- C=C(NC)C(C)(C)OCC → C=C(C)/C(C)=N/C.CCO: 306, 63